Computed reactions, easiest found (electronic energies, gas phase; reactants and products apart; closed-shell steps only)

{
  "reactant": "C=C(CBr)C(S)SN",
  "reactions_kj_mol": [
    {
      "product": "C[C@@]1(CBr)S[C@H]1SN",
      "barrier": 227,
      "reaction_energy": -23,
      "error": 2
    },
    {
      "product": "NS[C@@H]1C[C@@]1(S)CBr",
      "barrier": 284,
      "reaction_energy": 27,
      "error": 9
    },
    {
      "product": "C=CCBr.NSC=S",
      "barrier": 334,
      "reaction_energy": 66,
      "error": 2
    }
  ]
}

* * *

{
  "reactant": "CCC(C)(/C=C(/C)C#N)CO",
  "reactions_kj_mol": [
    {
      "product": "CC[C@@]1(C)CO[C@H]1[C@H](C)C#N",
      "barrier": 288,
      "reaction_energy": 26,
      "error": 3
    },
    {
      "product": "C=O.CCC(C)/C=C(/C)C#N",
      "barrier": 385,
      "reaction_energy": 68,
      "error": 3,
      "type": "loss of formaldehyde"
    }
  ]
}

* * *

{
  "reactant": "CC#CCC.NCCC(=O)Cl",
  "reactions_kj_mol": [
    {
      "product": "C=C=C(CC)C(O)(Cl)CCN",
      "barrier": 142,
      "reaction_energy": -24,
      "error": 3,
      "type": "addition"
    },
    {
      "product": "CC=C=C(C)C(O)(Cl)CCN",
      "barrier": 146,
      "reaction_energy": -28,
      "error": 3,
      "type": "addition"
    },
    {
      "product": "C/C=C(\\CC)O/C(Cl)=C\\CN",
      "barrier": 178,
      "reaction_energy": -25,
      "error": 3,
      "type": "addition"
    },
    {
      "product": "C=C=C(CC)OC(Cl)CCN",
      "barrier": 221,
      "reaction_energy": 24,
      "error": 3,
      "type": "addition"
    }
  ]
}

* * *

{
  "reactant": "CC=C=C(C)C1CN1",
  "reactions_kj_mol": [
    {
      "product": "C1=NC1.CC#CCC",
      "barrier": 228,
      "reaction_energy": 138,
      "error": 2
    },
    {
      "product": "CC#CC(C)CC=N",
      "barrier": 245,
      "reaction_energy": -67,
      "error": 2
    },
    {
      "product": "CC#C/C(C)=C/CN",
      "barrier": 304,
      "reaction_energy": -52,
      "error": 3
    },
    {
      "product": "CC#C/C(C)=C/NC",
      "barrier": 318,
      "reaction_energy": -47,
      "error": 2
    },
    {
      "product": "C1=CN1.CC#CCC",
      "barrier": 344,
      "reaction_energy": 278,
      "error": 3
    },
    {
      "product": "CCC1=C(C)C2CN12",
      "barrier": 360,
      "reaction_energy": 15,
      "error": 3
    }
  ]
}

* * *

{
  "reactant": "C/C=C1\\[C]NN1C.CC(C)(Cl)OCl",
  "reactions_kj_mol": [
    {
      "product": "C/C=C1/N(C)NC1(Cl)OC(C)(C)Cl",
      "barrier": 62,
      "reaction_energy": -384,
      "error": 4
    }
  ]
}

* * *

{
  "reactant": "CCC1(OC(=N)S)C=NS1",
  "reactions_kj_mol": [
    {
      "product": "CC/C(=C\\N=S)OC(=N)S",
      "barrier": 138,
      "reaction_energy": 38,
      "error": 9,
      "type": "ring opening"
    },
    {
      "product": "CC[C@@]12OC(=S)N[C@@H]1NS2",
      "barrier": 195,
      "reaction_energy": -100,
      "error": 3
    },
    {
      "product": "CCC1=CN(NC(=O)S)S1",
      "barrier": 215,
      "reaction_energy": 40,
      "error": 3,
      "type": "[3,3] sigmatropic shift"
    },
    {
      "product": "CCC(=S)C#N.NC(=O)S",
      "barrier": 224,
      "reaction_energy": -123,
      "error": 3
    }
  ]
}